Lowest calculated barriers found (gas phase, no zero-point energy; ±0.6 kcal/mol)

# C=C1[C@@H](Cl)C[C@@]1(S)NC
  C=C1[C@@H](Cl)C[C@@]1([S-])[NH2+]C   activation energy 29.8 kcal/mol; reaction energy +15.6 kcal/mol  ([1,3] hydrogen shift)
  C=C(C(=S)NC)C(C)Cl   activation energy 53.4 kcal/mol; reaction energy -27.3 kcal/mol
  C=CC(Cl)CC(=S)NC   activation energy 53.5 kcal/mol; reaction energy -24.9 kcal/mol
  CN[C@]12C[C@H](Cl)[C@@]1(C)S2   activation energy 55.3 kcal/mol; reaction energy -7.8 kcal/mol